C=C=CCF with 5 partners: lowest computed barriers found (gas phase, electronic energies; relative to the pair in contact; products in contact; machine-learned potential, ±0.5 kcal/mol)

| partner | products | barrier (kcal/mol) | reaction energy (kcal/mol) |
|---|---|---|---|
| acetaldehyde enolate | C=CO.[CH-]=C=CCF | 7.9 | 7.1 |
| acetylium | C=C=CC/[O+]=C(/C)F | 9.1 | -9.4 |
| borohydride | B.[CH2-]/C=C\CF | 18.7 | 6.5 |
| chloride | [CH2-]/C(Cl)=C\CF | 20.6 | 17.0 |
| methaniminium | C#CC(C[NH3+])CF | 22.3 | -19.1 |